Calculated reaction energies (gas phase, no zero-point energy; relative to separate molecules; ±0.5 kcal/mol)

From NCC=O.O=[O+][O-]
- NC(C=O)OOO: ΔE -49.0 kcal/mol
- NCC1OOOO1: ΔE 4.2 kcal/mol
- O=CCNOOO: ΔE -18.3 kcal/mol